Calculated relative energies of isomers, kcal/mol (electronic energies, gas phase; best shapes found; ±0.6 kcal/mol)

| isomer | energy |
|---|---|
| CC1(N=C=O)C=CC1 | 0.0 |
| C[C@]12C[C@H]1[C@H]2N=C=O | 15.4 |
| C=C(C)/C=C/OC#N | 17.4 |
| CC1=CC(OC#N)C1 | 21.9 |

| isomer | energy |
|---|---|
| CSNC(O)C(C)(C)C | 0.0 |
| CSC(NO)C(C)(C)C | 28.9 |
| CSC([NH2+][O-])C(C)(C)C | 48.8 |

| isomer | energy |
|---|---|
| CC1([SiH3])CO[SiH2]C1 | 0.0 |
| C/C(=C/[SiH3])CO[SiH3] | 20.6 |
| C=C(C)C([SiH3])O[SiH3] | 24.5 |
| C[C@@]1(CO)[SiH2][C@H]1[SiH3] | 49.3 |
| C[C@@]1([C@H](O)[SiH3])C[SiH2]1 | 57.4 |
| C[C@]1([SiH3])CO[C@@H]1[SiH3] | 60.8 |
| CC([SiH3])(C=[SiH2])CO | 64.1 |

| isomer | energy |
|---|---|
| CC/C(C)=C1\CNC1=O | 0.0 |
| C=C(CC)C1CNC1=O | 1.8 |
| C=C(CC)C(=C)C(=N)O | 4.6 |
| C=C(CC)C(=C=O)CN | 15.3 |
| C=C(CC)C1=C(O)NC1 | 27.6 |

| isomer | energy |
|---|---|
| CC12CN1CNC2=O | 0.0 |
| C=C1CN(CN)C1=O | 12.0 |
| C=NCC1(N)CC1=O | 45.9 |
| NCNCC1=CC1=O | 48.5 |
| N/C=N/CC1=C(O)C1 | 53.0 |
| O[C@]12C[C@]13CN3CN2 | 60.9 |
| NCN1CC12CC2=O | 63.2 |

| isomer | energy |
|---|---|
| CN=P(C)(C)OC | 0.0 |
| CN(CO)P(C)C | 8.9 |
| CON(C)P(C)C | 48.1 |